Computed reactant, transition state and product (gas phase, no zero-point energy; from a machine-learned potential, ±0.7 kcal/mol)

CC1=C=N[C@H](O)O[C@H]1F → C/C(C#N)=C/F.O=CO (retro-[4+2] cycloaddition)

15
reactant, positions in Å
C 2.1 -0.3 -0.0
C 0.7 -0.1 -0.5
C 0.0 1.0 -0.8
N -1.1 1.4 -0.9
C -1.8 0.8 0.2
O -1.5 1.3 1.5
O -1.6 -0.6 0.1
C -0.4 -1.1 -0.4
F -0.7 -1.7 -1.6
H 2.1 -0.7 1.0
H 2.6 -1.0 -0.7
H 2.6 0.7 0.0
H -2.9 0.9 0.1
H -0.6 1.1 1.6
H -0.1 -1.9 0.3

15
transition state, 9.7 kcal/mol above the reactant
C 2.2 -0.4 -0.2
C 0.8 -0.2 -0.7
C 0.2 1.0 -0.9
N -0.7 1.8 -0.9
C -1.8 0.6 0.4
O -2.2 1.4 1.4
O -1.1 -0.4 0.7
C -0.3 -1.1 -0.4
F -1.2 -1.3 -1.4
H 2.2 -0.8 0.8
H 2.8 -1.0 -0.8
H 2.7 0.6 -0.1
H -2.5 0.6 -0.4
H -1.6 1.2 2.2
H 0.0 -2.0 0.1

15
product, -45.7 kcal/mol relative to the reactant
C 2.3 -0.3 -0.4
C 0.9 -0.1 -1.0
C 0.6 1.0 -1.8
N 0.4 2.0 -2.4
C -2.3 0.2 1.4
O -2.9 1.1 2.2
O -1.5 -0.6 1.8
C -0.0 -1.1 -0.8
F -1.2 -0.9 -1.3
H 2.4 -1.2 0.2
H 3.1 -0.3 -1.2
H 2.5 0.6 0.2
H -2.6 0.3 0.3
H -2.5 1.0 3.1
H 0.1 -1.9 -0.2

Changing bonds at start, saddle and product (Å; atoms numbered as listed): N4–C5 1.50, 2.06, 4.99; O7–C8 1.40, 1.52, 2.99


C#CC(=C)/C(C(C)=O)=C(/N)F → C#CC(=C)/C(C(=N)F)=C(\C)O ([1,5] hydrogen shift)

19
reactant, positions in Å
C 2.6 -1.7 -0.1
C 1.8 -0.9 -0.5
C 0.8 -0.0 -0.9
C 1.0 0.7 -2.0
C -0.5 -0.0 -0.2
C -0.6 0.5 1.2
C 0.7 1.0 1.9
O -1.6 0.5 1.9
C -1.6 -0.5 -0.7
N -2.9 -0.5 -0.2
F -1.6 -0.9 -2.0
H 3.4 -2.4 0.3
H 1.9 0.7 -2.6
H 0.2 1.4 -2.3
H 0.5 1.4 2.8
H 1.4 0.1 2.0
H 1.2 1.7 1.2
H -2.9 -0.2 0.8
H -3.6 -0.9 -0.7

19
transition state, 5.7 kcal/mol above the reactant
C 2.7 -1.5 -0.0
C 1.8 -0.8 -0.5
C 0.8 0.0 -1.0
C 0.9 0.7 -2.1
C -0.5 -0.0 -0.2
C -0.6 0.4 1.2
C 0.6 0.8 1.9
O -1.7 0.3 1.8
C -1.7 -0.4 -0.8
N -2.8 -0.5 -0.1
F -1.7 -0.8 -2.1
H 3.5 -2.1 0.3
H 1.9 0.7 -2.7
H 0.1 1.3 -2.5
H 0.3 1.4 2.8
H 1.2 -0.0 2.3
H 1.3 1.4 1.3
H -2.5 -0.1 1.0
H -3.6 -0.8 -0.6

19
product, +1.1 kcal/mol relative to the reactant
C 2.7 -1.5 -0.2
C 1.8 -0.8 -0.5
C 0.7 0.1 -1.0
C 0.9 0.8 -2.1
C -0.5 -0.0 -0.2
C -0.5 0.3 1.1
C 0.6 0.8 1.9
O -1.6 0.2 1.9
C -1.7 -0.5 -0.8
N -2.9 -0.6 -0.2
F -1.6 -0.8 -2.1
H 3.5 -2.1 0.2
H 1.8 0.8 -2.6
H 0.0 1.4 -2.4
H 0.3 1.6 2.6
H 1.0 -0.0 2.5
H 1.4 1.1 1.3
H -2.4 -0.1 1.3
H -3.6 -0.9 -0.8

Bond lengths, start to saddle to product (Å; atoms in order): N10–H18 1.02, 1.23, 1.68; O8–H18 1.83, 1.23, 0.99